Computed reactant, transition state and product (gas phase, no zero-point energy; from a machine-learned potential, ±0.7 kcal/mol)

C=NC#CC(Br)(C=N)CN → C=N.C=NC#C/C(Br)=C\N

18
reactant, positions in Å
C -1.4 -2.7 -2.5
N -1.8 -2.0 -1.5
C -0.8 -1.2 -0.9
C -0.0 -0.5 -0.4
C 0.9 0.3 0.4
Br 2.7 -0.5 0.3
C 1.1 1.7 -0.2
N 0.4 2.1 -1.1
C 0.5 0.4 1.9
N -0.8 0.9 2.1
H -2.2 -3.3 -3.0
H -0.4 -2.9 -2.8
H 1.9 2.3 0.3
H 0.6 3.1 -1.4
H 0.6 -0.6 2.3
H 1.2 1.0 2.4
H -1.5 0.3 1.7
H -0.9 1.8 1.7

18
transition state, 38.3 kcal/mol above the reactant
C -1.5 -3.1 -1.9
N -1.6 -1.9 -1.5
C -0.6 -1.2 -1.1
C 0.3 -0.5 -0.7
C 1.3 0.4 -0.2
Br 3.1 -0.3 0.0
C 1.2 1.8 -0.2
N 0.0 2.4 -0.3
C 0.2 0.5 1.9
N -0.9 1.0 1.5
H -2.4 -3.7 -2.2
H -0.5 -3.6 -1.8
H 2.1 2.3 -0.1
H 0.2 3.4 -0.2
H 0.3 -0.6 2.0
H 1.0 1.2 2.3
H -1.6 0.3 1.1
H -0.7 1.8 0.7

18
product, 10.3 kcal/mol relative to the reactant
C -0.9 -3.2 -1.0
N -0.9 -2.0 -0.6
C 0.2 -1.3 -0.8
C 1.1 -0.5 -0.9
C 2.1 0.5 -1.0
Br 3.8 -0.1 -1.8
C 2.0 1.8 -0.6
N 0.9 2.3 -0.1
C -2.2 0.7 2.1
N -1.5 0.7 1.0
H -1.8 -3.8 -0.8
H -0.1 -3.7 -1.4
H 2.8 2.5 -0.8
H 0.9 3.2 0.3
H -2.8 -0.1 2.4
H -2.1 1.5 2.8
H -1.7 -0.1 0.4
H 0.1 1.7 0.2

Changing bonds at start, saddle and product (Å; atoms numbered as listed): C5-C9 1.55, 2.39, 5.29; N10-H18 1.01, 1.19, 2.07; N8-H18 3.15, 1.39, 1.02